Computed reactions, easiest found (gas phase, no zero-point energy; reactants and products apart; ±0.7 kcal/mol)

# NC(=O)CC(F)(F)F.NN
  N=C(O)CC(F)(F)F.NN   activation energy 19 kcal/mol; energy change +12 kcal/mol  (hydrogen shift, carried by another molecule)